Reactions found by calculation (gas phase, electronic energies; relative to separate molecules; products apart, ions in contact; closed-shell steps only; from a machine-learned potential)

C[C@:1]1([NH2:2])[C@@H](Cl)CO[NH:3]1 → C[C:1]1=[N:3]OCC1Cl.[NH3:2] (loss of ammonia): broken C1-N2, N3-H4; formed N2-H4; ΔE = 2 ± 1 kcal/mol   barrier 52 ± 1 kcal/mol

C[C@:1]1([NH2:2])[C@@H](Cl)CO[NH:3]1 → C[C:1](C(Cl)CO[NH2:3])=[NH:2] (rearrangement): broken C1-N3, N2-H4; formed N3-H4; ΔE = 11 ± 1 kcal/mol   barrier 57 ± 2 kcal/mol

C[C@@]1(N)NO[CH2:1][C@@H:2]1[Cl:3] → CC1(N)NO[CH:1]=[CH:2]1.[ClH:3] (loss of hydrogen chloride): broken C1-H4, C2-Cl3; formed Cl3-H4; ΔE = 14 ± 1 kcal/mol   barrier 62 ± 1 kcal/mol

Cl[C@H]1CON[C@@:2]1([CH3:1])[NH2:3] → ClC1CON[C:2]1=[CH2:1].[NH3:3] (loss of ammonia): broken C1-H4, C2-N3; formed N3-H4; ΔE = 21 ± 1 kcal/mol   barrier 76 ± 1 kcal/mol

C[C@]1(N)[C@@H](Cl)[CH2:3][O:2][NH:1]1 → C[C@]1(N)[C@@H](Cl)[C@@H:3]([OH:2])[NH:1]1 (rearrangement): broken N1-O2, C3-H4; formed N1-C3, O2-H4; ΔE = -25 ± 1 kcal/mol   barrier 85 ± 2 kcal/mol

CS[CH2:3]C(Cl)Cl.NNC1[NH:1][O:2]1 → C/[S+]=[CH:3]\C(Cl)Cl.NNC([NH2:1])[O-:2] (exchange): broken N1-O2, C3-H4; formed N1-H4; ΔE = 23 ± 2 kcal/mol   barrier 49 ± 2 kcal/mol

C([C@@H]1OCC[C@@H]1[CH3:1])=[C:2]=[S:3] → C1=[C:2]([SH:3])[CH2:1][C@H]2CCO[C@@H]12 (rearrangement): broken C1-H4; formed C1-C2, S3-H4; ΔE = -21 ± 1 kcal/mol   barrier 55 ± 1 kcal/mol

C[C@@H]1[C@H](C=C=S)[O:3][CH2:2][CH2:1]1 → C[C@H]([C@H](C=C=S)[OH:3])[CH:1]=[CH2:2] (rearrangement): broken C1-H4, C2-O3; formed O3-H4; ΔE = 10 ± 1 kcal/mol   barrier 86 ± 1 kcal/mol

CN[C@@H]1N[C@@H]2C[S:1][C@:2]12[NH2:3] → CN[C@@H]1N[C@H](C[SH:1])[C:2]1=[NH:3] (rearrangement): broken S1-C2, N3-H4; formed S1-H4; ΔE = 1 ± 1 kcal/mol   barrier 36 ± 1 kcal/mol

C[C:1](Cl)=C(N)[NH2:2].O=C(C1NO1)[NH2:3] → C[CH:1](Cl)C(N)=[NH:2].O=C(C1NO1)[NH2:3] (exchange): broken N2-H4, N3-H5; formed C1-H5, H4-N3; ΔE = -8 ± 1 kcal/mol   barrier 17 ± 1 kcal/mol

CC(Cl)=C(N)[NH2:1].N[C:2](C1NO1)=[O:3] → C/C(Cl)=C(/N)[NH:1][C@@:2](N)([C@@H]1NO1)[OH:3] (addition): broken N1-H4; formed N1-C2, H4-O3; ΔE = 1 ± 1 kcal/mol   barrier 39 ± 1 kcal/mol

CS[C:1](F)(/C(Br)=[CH:3]/F)[N:2]=O → CS/[C:1](F)=C(/Br)[CH:3](F)[N:2]=O ([1,3] shift of a group): broken C1-N2; formed N2-C3; ΔE = -1 ± 1 kcal/mol   barrier 24 ± 2 kcal/mol

O=N[C:3](F)(/C(Br)=[CH:4]/F)[S:2][CH3:1] → O=N/[C:3](F)=C(/Br)[CH2:4]F.[CH2:1]=[S:2] (fragmentation): broken C1-H5, S2-C3; formed C4-H5; ΔE = 26 ± 1 kcal/mol   barrier 46 ± 1 kcal/mol

C[S:1][C:2](F)(N=[O:3])/[C:4](Br)=[CH:5]/F → C[S:1][C@@:4]1(Br)[C:2](F)=N[O:3][C@@H:5]1F (rearrangement): broken S1-C2; formed S1-C4, O3-C5; ΔE = -29 ± 1 kcal/mol   barrier 63 ± 2 kcal/mol

COC[C:2]#[N:3].C[NH:1]CCC=N → COC[C:2]([N:1](C)CCC=N)=[NH:3] (addition): broken N1-H4; formed N1-C2, H4-N3; ΔE = -15 ± 1 kcal/mol   barrier 47 ± 1 kcal/mol

CNCCC=[NH:1].COC[C:2]#[N:3] → CNCC/C=[N:1]\[C:2](COC)=[NH:3] (addition): broken N1-H4; formed N1-C2, H4-N3; ΔE = -9 ± 1 kcal/mol   barrier 57 ± 1 kcal/mol

COC[C:2]#[N:3].N=CCCN[CH3:1] → COC[CH:2]=[NH:3].N=CCCN[CH:1] (exchange): broken C1-H4, C1-H5; formed H4-C2, H5-N3; ΔE = 46 ± 1 kcal/mol   barrier 67 ± 1 kcal/mol

CNCC[CH:1]=N.COC[C:2]#[N:3] → CNCC[C:1](=N)/[N:3]=[CH:2]/COC (addition): broken C1-H4; formed C1-N3, H4-C2; ΔE = -11 ± 1 kcal/mol   barrier 85 ± 1 kcal/mol

C=C(SC)[C@@H](C)[C@@H:1]([NH2:2])[OH:3] → C=C(SC)C(C)[CH:1]=[O:3].[NH3:2] (loss of ammonia): broken C1-N2, O3-H4; formed N2-H4; ΔE = 12 ± 1 kcal/mol   barrier 43 ± 1 kcal/mol

C=C(SC)[C@@H](C)[C@@H:1]([NH2:2])[OH:3] → C=C(SC)C(C)[CH:1]=[NH:2].[OH2:3] (loss of water): broken C1-O3, N2-H4; formed O3-H4; ΔE = 15 ± 1 kcal/mol   barrier 58 ± 1 kcal/mol

CCON[CH2:1]N.SC(C=[CH2:2])=[CH2:3] → CCON[CH:1](N)[CH2:3]/C(S)=C\[CH3:2] (addition): broken C1-H4; formed C1-C3, H4-C2; ΔE = -25 ± 1 kcal/mol   barrier 43 ± 1 kcal/mol

CCONC[NH2:1].SC(C=[CH2:2])=[CH2:3] → CCONC[NH:1][CH2:3]/C(S)=C/[CH3:2] (addition): broken N1-H4; formed N1-C3, H4-C2; ΔE = -18 ± 1 kcal/mol   barrier 58 ± 1 kcal/mol

C=C(N)[C:1]#C[N:2](C)[CH2:3][CH3:4] → C=C(N)[CH:1]=C=[N:2]C.[CH2:3]=[CH2:4] (loss of ethylene): broken N2-C3, C4-H5; formed C1-H5; ΔE = 7 ± 1 kcal/mol   barrier 49 ± 1 kcal/mol

CCN(C)C#CC(=[CH2:1])[NH2:2] → CCN(C)C#CC([CH3:1])=[NH:2] ([1,3] hydrogen shift): broken N2-H3; formed C1-H3; ΔE = -6 ± 1 kcal/mol   barrier 60 ± 1 kcal/mol

CCN(C#CC(N)=[CH2:1])[CH3:2] → CC[N+]([C-]=C=C(N)[CH3:1])=[CH2:2] ([1,6] hydrogen shift): broken C2-H3; formed C1-H3; ΔE = 35 ± 1 kcal/mol   barrier 65 ± 1 kcal/mol

C=C(N)C#C[N:1](C)[CH2:2][CH3:3] → C=C(N)C#C[NH:1]C.[CH2:2]=[CH2:3] (loss of ethylene): broken N1-C2, C3-H4; formed N1-H4; ΔE = 23 ± 1 kcal/mol   barrier 77 ± 1 kcal/mol

C/[C:1](N)=C\[P:2](F)[C:3]1(C)CC[CH2:4]1 → C[C:3]1=[CH:4]CC1.C[CH:1](N)/C=[P:2]/F (fragmentation): broken P2-C3, C4-H5; formed C1-H5; ΔE = 39 ± 1 kcal/mol   barrier 62 ± 1 kcal/mol

C/C([NH2:1])=[CH:2]\P(F)C1(C)CCC1 → CC(=[NH:1])[CH2:2]P(F)C1(C)CCC1 ([1,3] hydrogen shift): broken N1-H3; formed C2-H3; ΔE = 2 ± 1 kcal/mol   barrier 62 ± 1 kcal/mol

C/[C:1](N)=C\[P:2](F)[C:3]1([CH3:4])CCC1 → C1C[C:3](=[CH2:4])C1.C[CH:1](N)/C=[P:2]/F (fragmentation): broken P2-C3, C4-H5; formed C1-H5; ΔE = 39 ± 1 kcal/mol   barrier 67 ± 1 kcal/mol

C[C:3]1([P:2](F)/C=C(/N)[CH3:1])CCC1 → C[CH:3]1CCC1.NC(/C=[P:2]/F)=[CH2:1] (fragmentation): broken C1-H4, P2-C3; formed C3-H4; ΔE = 30 ± 1 kcal/mol   barrier 72 ± 1 kcal/mol

CC1(P(F)/C=[C:2](\[CH3:1])[NH2:3])CCC1 → CC1(P(F)C=[C:2]=[NH:3])CCC1.[CH4:1] (loss of methane): broken C1-C2, N3-H4; formed C1-H4; ΔE = 27 ± 1 kcal/mol   barrier 103 ± 1 kcal/mol

C=NC([OH:3])=[S:4].ClC1O[C:2](=[O:1])S1 → C=NC(=[O:3])[S:4][C@@:2]1([OH:1])O[C@H](Cl)S1 (addition): broken O3-H5; formed O1-H5, C2-S4; ΔE = 2 ± 1 kcal/mol   barrier 14 ± 1 kcal/mol